Reactions found by calculation (gas phase, no zero-point energy; reactants and products apart; closed-shell steps only)

C1=C2[CH2:2][SiH:3]2C=[C:1]=C1 → C1=C[C:1]2=C[SiH:3]2C1=[CH2:2] ([1,5] shift of a group): broken C2–Si3; formed C1–Si3; reaction energy -55 ± 2 kJ/mol; Ea = 29 ± 2 kJ/mol


CC(C)O[CH:3]=S.N=C(Cl)[N:2]=[CH2:1] → CC(C)O[C:3](=S)[CH2:1][NH:2]C(=N)Cl (addition): broken C3–H4; formed C1–C3, N2–H4; reaction energy -147 ± 3 kJ/mol; Ea = 327 ± 3 kJ/mol


CC[C:2]1=[C:3]2C=[PH:4]12.CP12=C([NH:1]C)C1O2 → CC[CH:2]=[C:3]=C[PH:4][N:1](C)C1=P2(C)OC12 (two become one): broken N1–H5, C2–P4, C3–P4; formed N1–P4, H5–C2; reaction energy -293 ± 4 kJ/mol; Ea = 110 ± 4 kJ/mol


C=CC(=N)[C:1]#[N:2].ONCPC[SH:3] → C=CC(=N)[C:1](=[NH:2])[S:3]CPCNO (addition): broken S3–H4; formed C1–S3, N2–H4; reaction energy -54 ± 4 kJ/mol; Ea = 198 ± 4 kJ/mol

N#CC(=N)[CH:2]=[CH2:1].ONCPC[SH:3] → N#CC(=N)[CH2:2][CH2:1][S:3]CPCNO (addition): broken S3–H4; formed C1–S3, C2–H4; reaction energy -96 ± 4 kJ/mol; Ea = 234 ± 4 kJ/mol


C=N[C@H]1CO[C@@:1]([OH:2])([F:3])CN1S → C=NC1CO[C:1](=[O:2])CN1S.[FH:3] (loss of hydrogen fluoride): broken C1–F3, O2–H4; formed F3–H4; reaction energy +28 ± 3 kJ/mol; Ea = 158 ± 3 kJ/mol

C=N[C@H]1C[O:1][C@:2](F)([OH:3])CN1S → C=NC(C[OH:1])N(S)C[C:2](F)=[O:3] (rearrangement): broken O1–C2, O3–H4; formed O1–H4; reaction energy +27 ± 3 kJ/mol; Ea = 206 ± 3 kJ/mol

C=N[C@H]1CO[C@@:1](O)([F:2])[CH2:3]N1S → C=NC1CO[C:1](O)=[CH:3]N1S.[FH:2] (loss of hydrogen fluoride): broken C1–F2, C3–H4; formed F2–H4; reaction energy +92 ± 3 kJ/mol; Ea = 233 ± 3 kJ/mol

C=N[C@H:1]1CO[C@@](O)(F)C[N:2]1[SH:3] → C=N[C:1]1=[N:2]CC(O)(F)OC1.[SH2:3] (loss of hydrogen sulfide): broken C1–H4, N2–S3; formed S3–H4; reaction energy -4 ± 3 kJ/mol; Ea = 281 ± 9 kJ/mol

C=N[C@H]1CO[C@:1](F)([OH:2])[CH2:3]N1S → C=NC(CO[C:1](F)=[O:2])N(S)[CH3:3] (rearrangement): broken C1–C3, O2–H4; formed C3–H4; reaction energy +11 ± 3 kJ/mol; Ea = 364 ± 3 kJ/mol


Cl[C@H]1[C@H]2C[C@]21[NH2:1].SSC(S)[CH:3]=[S:2] → SS[C@H](S)[CH2:3][S:2][NH:1][C@@]12C[C@@H]1[C@@H]2Cl (addition): broken N1–H4; formed N1–S2, H4–C3; reaction energy -51 ± 4 kJ/mol; Ea = 183 ± 4 kJ/mol


C[C@H](F)[C@@H:1]([OH:2])[Br:3] → CC(F)[CH:1]=[O:2].[BrH:3] (loss of hydrogen bromide): broken C1–Br3, O2–H4; formed Br3–H4; reaction energy +61 ± 2 kJ/mol; Ea = 142 ± 2 kJ/mol

C[C@H:1](F)[C@@H:2](O)[Br:3] → C/[C:1](F)=[CH:2]/O.[BrH:3] (loss of hydrogen bromide): broken C1–H4, C2–Br3; formed Br3–H4; reaction energy +84 ± 2 kJ/mol; Ea = 206 ± 2 kJ/mol

C[C@H:1]([F:2])[C@@H:3](O)[Br:4] → C[C@H:1]([C@H:3](O)[F:2])[Br:4] (rearrangement): broken C1–F2, C3–Br4; formed C1–Br4, F2–C3; reaction energy -25 ± 2 kJ/mol; Ea = 210 ± 2 kJ/mol

O[C@@H](Br)[C@H:2]([CH3:1])[F:3] → OC(Br)[CH:2]=[CH2:1].[FH:3] (loss of hydrogen fluoride): broken C1–H4, C2–F3; formed F3–H4; reaction energy +70 ± 2 kJ/mol; Ea = 268 ± 2 kJ/mol

C[C@H:1]([F:2])[C@@H:3](O)Br → C/[CH:1]=[C:3](/O)Br.[FH:2] (loss of hydrogen fluoride): broken C1–F2, C3–H4; formed F2–H4; reaction energy +65 ± 2 kJ/mol; Ea = 286 ± 2 kJ/mol


CO/[N:1]=C/[C:2](C)(CN)[CH2:3][NH2:4] → CO[NH:1]/C=[C:2](/C)CN.[CH2:3]=[NH:4] (fragmentation): broken C2–C3, N4–H5; formed N1–H5; reaction energy +150 ± 3 kJ/mol; Ea = 221 ± 3 kJ/mol

CC(CN)(CN)/[CH:3]=[N:2]/[O:1]C → CC(CN)(CN)[C:3]#[N:2].C[OH:1] (loss of methanol): broken O1–N2, C3–H4; formed O1–H4; reaction energy -112 ± 3 kJ/mol; Ea = 243 ± 3 kJ/mol


NC(=S)[CH2:1]C#[N:2].O=C1C[CH:3]=[CH:4]C1 → NC(=S)[CH:1]=C=[N:2][CH:4]1CC(=O)C[CH2:3]1 (addition): broken C1–H5; formed N2–C4, H5–C3; reaction energy -1 ± 4 kJ/mol; Ea = 166 ± 4 kJ/mol

NC(=S)C[C:1]#[N:2].O=C1C[CH:3]=C[CH2:4]1 → NC(=S)C/[CH:1]=[N:2]/[CH:3]1C=[CH:4]C(=O)C1 (addition): broken C4–H5; formed C1–H5, N2–C3; reaction energy -25 ± 4 kJ/mol; Ea = 202 ± 4 kJ/mol

N#CC[C:1](N)=[S:2].O=C1C[CH:3]=[CH:4]C1 → N#CC[C@@:1]1(N)[S:2][C@H:3]2CC(=O)C[C@@H:4]12 ([2+2] cycloaddition): formed C1–C4, S2–C3; reaction energy -48 ± 4 kJ/mol; Ea = 225 ± 4 kJ/mol


C/C(=C(\F)[O:2][CH3:1])[CH2:3]O → C/C(C(F)=[O:2])=[CH:3]\O.[CH4:1] (loss of methane): broken C1–O2, C3–H4; formed C1–H4; reaction energy -97 ± 2 kJ/mol; Ea = 217 ± 9 kJ/mol

CO/C(F)=[C:1](/C)[CH2:2][OH:3] → CO/C(F)=[CH:1]/C.[CH2:2]=[O:3] (loss of formaldehyde): broken C1–C2, O3–H4; formed C1–H4; reaction energy +80 ± 2 kJ/mol; Ea = 427 ± 2 kJ/mol

C/C(CO)=[C:3](\F)[O:2][CH3:1] → C/C(CO)=[CH:3]\F.[CH2:1]=[O:2] (loss of formaldehyde): broken C1–H4, O2–C3; formed C3–H4; reaction energy +65 ± 2 kJ/mol; Ea = 479 ± 2 kJ/mol


C[CH2:1]/C=N\[C:2](=O)[F:3] → C/[CH:1]=C/N=[C:2]=O.[FH:3] (loss of hydrogen fluoride): broken C1–H4, C2–F3; formed F3–H4; reaction energy +37 ± 2 kJ/mol; Ea = 199 ± 2 kJ/mol

F[C:2](/N=C\C[CH3:1])=[O:3] → F[C:2]1([OH:3])N=CC[CH2:1]1 (rearrangement): broken C1–H4; formed C1–C2, O3–H4; reaction energy -15 ± 2 kJ/mol; Ea = 325 ± 2 kJ/mol


C/C(=C/C#[C:2]C#N)[PH2:1] → CC(C=C=[CH:2]C#N)=[PH:1] ([1,5] hydrogen shift): broken P1–H3; formed C2–H3; reaction energy -4 ± 2 kJ/mol; Ea = 151 ± 2 kJ/mol

C/[C:1]([PH2:2])=[CH:3]/C#CC#N → C[C@H:1]1[PH:2][C@@H:3]1C#CC#N (rearrangement): broken P2–H4; formed C1–H4, P2–C3; reaction energy -3 ± 2 kJ/mol; Ea = 193 ± 9 kJ/mol

N#C[C:2]#C/C=C(\P)[CH3:1] → N#C[CH:2]=C=CC(P)=[CH2:1] ([1,5] hydrogen shift): broken C1–H3; formed C2–H3; reaction energy +12 ± 2 kJ/mol; Ea = 340 ± 2 kJ/mol